Lowest calculated barriers found (gas phase, no zero-point energy; reactants and products apart; closed-shell steps only)

Reactant: C=CC(Cl)=C=O.NC(N)C[SiH3]
Product: C/C=C(/Cl)C(=O)[SiH2]CC(N)N
Barrier: 33.2 ± 0.8 kcal/mol
Reaction energy: -33.2 ± 0.8 kcal/mol

Reactant: C=CC(Cl)=C=O.NC(N)C[SiH3]
Product: C=C[C@@](Cl)(C=O)[C@H]([SiH3])C(N)N
Barrier: 54.5 ± 2.1 kcal/mol
Reaction energy: -23.0 ± 0.8 kcal/mol

Reactant: C=C1CNNS1.N=C1CCNO1
Product: CC1(/N=C2/CCNO2)CNNS1
Barrier: 51.0 ± 0.8 kcal/mol
Reaction energy: -19.3 ± 0.8 kcal/mol

Reactant: C=C1CNNS1.N=C1CCNO1
Product: CC1(N2CCC(=N)O2)CNNS1
Barrier: 51.6 ± 2.2 kcal/mol
Reaction energy: -19.9 ± 0.8 kcal/mol

Reactant: C=CS(=O)(=O)CCc1cccs1
Product: C=CS(=O)(O)=CCc1cccs1
Barrier: 63.4 ± 0.8 kcal/mol
Reaction energy: 48.5 ± 0.8 kcal/mol

Reactant: C=CS(=O)(=O)CCc1cccs1
Product: C=C=S(=O)(O)CCc1cccs1
Barrier: 67.1 ± 0.8 kcal/mol
Reaction energy: 57.6 ± 0.8 kcal/mol

Reactant: C=CS(=O)(=O)CCc1cccs1
Product: O=S12=CCC3(CC1)SC=CC3O2
Barrier: 70.3 ± 1.0 kcal/mol
Reaction energy: 43.2 ± 0.8 kcal/mol

Reactant: C=CS(=O)(=O)CCc1cccs1
Product: C[C@@H]1[C@@H](Cc2cccs2)S1(=O)=O
Barrier: 82.4 ± 2.2 kcal/mol
Reaction energy: 13.1 ± 0.8 kcal/mol

Reactant: C=CS(=O)(=O)CCc1cccs1
Product: C=CS(=O)(=O)C=C.c1ccsc1
Barrier: 83.3 ± 2.2 kcal/mol
Reaction energy: 29.8 ± 0.8 kcal/mol

Reactant: C=CS(=O)(=O)CCc1cccs1
Product: C=C=S1(=O)CCC2SC=CC2O1
Barrier: 94.6 ± 0.9 kcal/mol
Reaction energy: 69.3 ± 0.8 kcal/mol